Partners for C=O: lowest computed barriers found (electronic energies, gas phase; relative to the pair in contact; products in contact; closed-shell steps only; machine-learned potential)

| partner | products | barrier (kJ/mol) | reaction energy (kJ/mol) |
|---|---|---|---|
| dihydrogen phosphate | O=P([O-])(O)OCO | 9 ± 2 | -54 ± 2 |
| cyanide | N#CC[O-] | 19 ± 1 | -4 ± 1 |
| hydroxide | O.[CH-]=O | 26 ± 1 | +22 ± 1 |
| nitronium | C#[O+].O=[NH+][O-] | 120 ± 2 | +19 ± 2 |
| acetylium | C=C=O.C=[OH+] | 123 ± 1 | +107 ± 1 |
| azide ion | N=N/N=C/[O-] | 165 ± 1 | -54 ± 2 |
| methoxymethyl cation | C=[O+]CCO | 286 ± 1 | -58 ± 1 |